Isomers, calculated energies in kcal/mol (gas phase, electronic energies; best shapes found; from a machine-learned potential, ±0.6 kcal/mol)

CC1(O)N=NCOC1=S  0
CC1=NN(O)COC1=S  22
C/C(C=S)=N/N(O)C=O  25
C=C1NN(O)COC1=S  31
COC(=S)/C(C)=N\N=O  35
CC1=C([S-])OC[N+](=O)N1  44

C[C@@H]1C(=O)SN(C)[C@H]1O  0
CNSC(=O)/C(C)=C\O  3
CNSC(=O)C(C)C=O  7
CNSC(=O)/C(C)=C/O  9

CC1CCB(ON)OC1  0
CB1OCC(C)CNO1  4
C=C(C)COB(C)ON  19

C[C@@]1(C=O)CC[C@@]2(C1)NCO2  0
CC/C(=C/C(C)=C=O)OCN  8
CCC1(CC(C)=C=O)NCO1  16